Calculated relative energies of isomers, kJ/mol (electronic energies, gas phase; best shapes found; machine-learned potential, ±2 kJ/mol)

CN1CNCC1(C)N  0
CNCN(C)C(C)=N  7
C=C(N)N(C)CNC  52